Calculated reactions, lowest barriers found (gas phase, electronic energies; products apart; from a machine-learned potential)

reaction, barrier, reaction energy (kJ/mol)
O=C=C(F)NO >> N=C(F)C(=O)O  114 ± 2  -336 ± 2
O=C=C(F)NO >> O=C/C(F)=N/O  202 ± 2  -117 ± 2
O=C=C(F)NO >> O=C1ONC1F  250 ± 2  -112 ± 2
O=C=C(F)NO >> F.O=C=C=NO  267 ± 2  27 ± 2
CC(=O)N(C)OCS >> C/N=C(\C)O.O=CS  206 ± 2  -94 ± 2
CC(=O)N(C)OCS >> C/N=C(/C)O.O=CS  222 ± 2  -89 ± 2
CC(=O)N(C)OCS >> C=NC(C)=O.OCS  264 ± 2  -47 ± 2
CC(=O)N(C)OCS >> CC(=O)N(C)COS  275 ± 9  -89 ± 2
CC(=O)N(C)OCS >> C=C(O)N(C)OCS  288 ± 2  82 ± 2
C=C(O)O[SiH](C)/N=N/C >> CNN1CC(=O)O[SiH]1C  103 ± 3  -115 ± 3